Calculated reaction energies (gas phase, electronic energies; products apart; closed-shell steps only; ±0.6 kcal/mol)

**C/C=C(C)/N=C(/C)C(F)=S**

| product | reaction energy (kcal/mol) |
|---|---|
| CC1=N[C@@]2(C)S[C@@]2(F)[C@H]1C | -19.5 |
| CC1=N[C@@](C)(C(F)=S)[C@H]1C | -1.1 |
| CC1=NC(C)=C(F)SC1C | -17.5 |
| CC(=C=S)/N=C(/C)C(C)F | 6.7 |

* * *

**CCCC(=C=CS)C(C)O**

| product | reaction energy (kcal/mol) |
|---|---|
| CC=O.CCCC#CCS | 15.8 |
| CCC/C(=C\C=S)C(C)O | -16.0 |
| C=CC.CC(O)C#CCS | 28.5 |
| C=CO.CCCC#CCS | 25.0 |
| CCCC#CC=S.CCO | 24.0 |
| CC=O.CCCC=C=CS | 16.2 |

* * *

**COC1=CC(O)NO1**

| product | reaction energy (kcal/mol) |
|---|---|
| COC(=O)[C@@H]1N[C@@H]1O | -39.7 |
| COC(=O)CC(=N)O | -66.9 |
| COc1ccno1.O | -13.8 |
| CO/C(=C/C=O)ON | 5.0 |
| COC(=O)/C=C\NO | -20.2 |

* * *

**N/C=C/C(Br)C#CCl**

| product | reaction energy (kcal/mol) |
|---|---|
| N=C[C@@H]1/C(=C/Cl)[C@H]1Br | -1.9 |
| N=C[C@@H]1/C(=C/Cl)[C@@H]1Br | -2.6 |
| N=CCC(Br)C#CCl | 0.5 |
| C#CN.ClC=C=CBr | 39.5 |

* * *

**CC(N)(N)N=C=CN**

| product | reaction energy (kcal/mol) |
|---|---|
| CC(=N)N.N#CCN | -18.6 |
| C=C(N)N.N#CCN | -9.1 |
| CC(=N)N=C=CN.N | 12.7 |

* * *

**S=C=C=C1CO1**

| product | reaction energy (kcal/mol) |
|---|---|
| O=C1CC1=C=S | -13.6 |
| O=CC=C=C=S | -24.6 |
| S=C1C#CCO1 | 32.0 |

* * *

**CN(N)C1C(=O)NC1=O**

| product | reaction energy (kcal/mol) |
|---|---|
| CN=C1C(=O)NC1=O.N | -6.3 |
| CN=N.O=C1C=C(O)N1 | 51.1 |
| CN(N)C1C(=O)N=C1O | 20.1 |
| CN(N)C(=C=O)C(N)=O | 7.5 |

* * *

**CCC/C(=C\C#N)CC**

| product | reaction energy (kcal/mol) |
|---|---|
| CC/C=C(\C=C=N)CC | 26.3 |
| CC[C@@H]1[C@@H](C#N)[C@@H]1CC | 9.0 |
| C=CC.CC/C=C\C#N | 27.0 |
| CC[C@@H]1C[C@H](C)[C@@H]1C#N | 4.8 |
| CCC1=CC(=N)C(C)C1 | -3.4 |
| CCCC(=C=C=N)CC | 39.9 |

* * *

**CCC(C)(F)SC**

| product | reaction energy (kcal/mol) |
|---|---|
| C=C(CC)SC.F | 14.6 |
| C/C=C(/C)SC.F | 14.2 |
| C=C(F)CC.CS | 24.5 |
| CCC(C)=S.CF | 23.7 |

* * *

**CC(C)OC(O)C(C)(C)F**

| product | reaction energy (kcal/mol) |
|---|---|
| CC(C)(F)C=O.CC(C)O | 14.8 |
| C=C(C)C(O)OC(C)C.F | 18.5 |
| CC(C)F.CC(C)OC=O | 1.9 |

* * *

**CC(=O)C/C([O-])=C\C(=O)CC(C)(C)C**

| product | reaction energy (kcal/mol) |
|---|---|
| CC(=O)CC(=O)[C@@H](C)[C@@]1([O-])CC1(C)C | 41.2 |

* * *

**C/C(N)=C1/SC[C@@H](S)[C@@H]1O**

| product | reaction energy (kcal/mol) |
|---|---|
| C[C@H](N)[C@@]12SC[C@@H](S1)[C@@H]2O | 8.4 |
| C=C(N)C1=CC(S)CS1.O | 15.5 |
| C/C(N)=C/SCC(S)C=O | 13.1 |
| C=C[C@H](O)C(=S)[C@](C)(N)S | 26.3 |
| C/C(N)=C1/SCC=C1O.S | 19.0 |
| CC(=N)C(=S)[C@@H](O)[C@@H](C)S | 15.8 |